[1,3] hydrogen shift, calculated (gas phase, no zero-point energy; closed-shell steps only; machine-learned potential, ±0.6 kcal/mol)

(reaction energy, barrier; kcal/mol)
C[C@@H](O)O[C@H](O)N(C)[C@@H](N)S → CC(O)OC(O)[NH+](C)C(N)[S-]: +10.3, 29.7
CN/C(S)=N/OC(=S)Cl → C[NH2+]/C([S-])=N/OC(=S)Cl: +13.5, 32.7
CC(=O)NN(C)C → C/C(O)=N\N(C)C: +8.6, 41.2
C[SiH2]C(O)=C=CN → C[SiH2]C(=O)/C=C\N: -29.7, 44.6
NC(=O)C(=O)C(N)SSS → N=C(O)C(=O)C(N)SSS: +15.7, 54.4
CCC(=S)/C(Cl)=C(\F)C(C)C → C/C=C(S)\C(Cl)=C(/F)C(C)C: +0.4, 56.2
C=CCCC(=N)[O-] → C=CC/C=C(/N)[O-]: +13.6, 56.6
N=C(Cl)C(C=O)NN → N=C(Cl)/C(=C\O)NN: +2.5, 63.7
CC(=S)C1C=C1CCl → C/C(S)=C1C=C\1CCl: +10.0, 66.2
BN1C(F)=C(O)C1C → [BH3-][N+]1=C(F)C(O)=C1C: +54.3, 68.7
O=C1COCPC1 → OC1=COCPC1: +9.0, 69.8
CNC1=C(N)CSN1 → CNC1=NSCC1N: -17.3, 71.5
CCC(=O)C(=O)/C(C)=N\C → C/C=C(/O)C(=O)/C(C)=N\C: +8.7, 72.9
C[SiH2]C(O)=C=CN → C[SiH2]/C(O)=C\C=N: -18.8, 74.3
CCC(=N)C(C)(S)CC → C/C=C(/N)C(C)(S)CC: +8.7, 90.6